Computed reactions, easiest found (gas phase, no zero-point energy; relative to separate molecules; ±0.8 kcal/mol)

**FC1C=NCO1.N=C1CC=CO1**
→ N=C1C[C@@H]([C@H]2N=CO[C@@H]2F)CO1: ΔE -32.7 kcal/mol; barrier 34.1 kcal/mol
→ N[C@@]1([C@@H]2N=CO[C@H]2F)CC=CO1: ΔE -25.9 kcal/mol; barrier 39.3 kcal/mol
→ F[C@@H]1OC=N[C@H]1N[C@H]1CC=CO1: ΔE -15.1 kcal/mol; barrier 44.1 kcal/mol
→ N=C1CC(N2C=C(F)OC2)CO1: ΔE 0.6 kcal/mol; barrier 59.4 kcal/mol